Lowest calculated barriers found (gas phase, electronic energies; products apart)

Reactant: O=C=C(O)CCO
Product: O=C1OCCC1O
Barrier: 45.0 ± 0.3 kcal/mol
Reaction energy: -39.5 ± 0.3 kcal/mol

Reactant: O=C=C(O)CCO
Product: O=C[C@]1(O)C[C@@H]1O
Barrier: 47.2 ± 0.3 kcal/mol
Reaction energy: -3.5 ± 0.3 kcal/mol

Reactant: O=C=C(O)CCO
Product: OC1CCO1.[C-]#[O+]
Barrier: 60.9 ± 0.4 kcal/mol
Reaction energy: -5.3 ± 0.3 kcal/mol

Reactant: O=C=C(O)CCO
Product: O=CCCO.[C-]#[O+]
Barrier: 63.3 ± 0.3 kcal/mol
Reaction energy: -18.8 ± 0.3 kcal/mol

Reactant: O=C=C(O)CCO
Product: C=CC(O)=C=O.O
Barrier: 69.5 ± 0.3 kcal/mol
Reaction energy: 9.9 ± 0.3 kcal/mol

Reactant: C=C=C(C)N(CF)OC
Product: C=C/C(C)=N\CF.C=O
Barrier: 32.4 ± 0.8 kcal/mol
Reaction energy: -37.6 ± 0.6 kcal/mol

Reactant: C=C=C(C)N(CF)OC
Product: C=C(OC)/C(C)=N\CF
Barrier: 43.9 ± 2.1 kcal/mol
Reaction energy: -50.9 ± 0.6 kcal/mol

Reactant: C=C=C(C)N(CF)OC
Product: CC#CC.CO/N=C/F
Barrier: 52.1 ± 0.6 kcal/mol
Reaction energy: 8.6 ± 0.6 kcal/mol

Reactant: C=C=C(C)N(CF)OC
Product: C=C(CF)/C(C)=N/OC
Barrier: 67.2 ± 0.6 kcal/mol
Reaction energy: -31.2 ± 0.6 kcal/mol